Reactions found by calculation (electronic energies, gas phase; reactants and products apart; closed-shell steps only; machine-learned potential)

NC[CH:1]=[CH2:2].[BrH:3]>>NC[CH:1]([CH3:2])[Br:3]
broken Br3–H4; formed C1–Br3, C2–H4
barrier 26.6 ± 0.3 kcal/mol, ΔE = -25.0 ± 0.4 kcal/mol

NC[CH:1]=[CH2:2].[BrH:3]>>NC[CH2:1][CH2:2][Br:3]
broken Br3–H4; formed C1–H4, C2–Br3
barrier 34.6 ± 0.3 kcal/mol, ΔE = -22.3 ± 0.4 kcal/mol

C=[CH:1]CN.[BrH:2]>>C=[C:1](CN)[Br:2].[H:3][H:4]
broken C1–H3, Br2–H4; formed C1–Br2, H3–H4
barrier 86.3 ± 0.4 kcal/mol, ΔE = 13.8 ± 0.4 kcal/mol

NCC=[CH2:1].[BrH:2]>>NC/C=[CH:1]\[Br:2].[H:3][H:4]
broken C1–H3, Br2–H4; formed C1–Br2, H3–H4
barrier 90.0 ± 0.4 kcal/mol, ΔE = 16.4 ± 0.4 kcal/mol

NC[N+:1]([O-])=[O:2].[NH3:3]>>NC[N+:1]([O-])([OH:2])[NH2:3]
broken N3–H4; formed N1–N3, O2–H4
barrier 56.6 ± 0.4 kcal/mol, ΔE = 24.1 ± 0.4 kcal/mol

O=C/[CH:2]=[CH:1]\OC(F)(F)F.[O+](=[O:3])[O-:4]>>O=C[C@H:2]1[C@@H:1](OC(F)(F)F)[O:4]O[O:3]1
formed C1–O4, C2–O3
barrier 12.3 ± 0.8 kcal/mol, ΔE = -51.1 ± 0.9 kcal/mol

C[C:1]1(CN)[CH2:2][CH2:3][NH:4]1>>C[C:1](CN)=[CH2:2].[CH2:3]=[NH:4]
broken C1–N4, C2–C3
barrier 62.2 ± 2.1 kcal/mol, ΔE = 17.1 ± 0.5 kcal/mol

C[C:1]1(CN)[CH2:2][CH2:3][NH:4]1>>C[C:1](CN)=[NH:4].[CH2:2]=[CH2:3]
broken C1–C2, C3–N4
barrier 64.6 ± 2.1 kcal/mol, ΔE = 11.1 ± 0.5 kcal/mol

NC[C:2]1([CH3:1])CC[NH:3]1>>NC[C:2]1=[N:3]CC1.[CH4:1]
broken C1–C2, N3–H4; formed C1–H4
barrier 88.1 ± 2.1 kcal/mol, ΔE = 15.9 ± 0.5 kcal/mol

FC/C=C/[CH:1]=[O:2].[O+](=[CH2:3])[O-:4]>>FC/C=C/[CH:1]1[O:2][CH2:3]O[O:4]1
formed C1–O4, O2–C3
barrier -6.4 ± 0.6 kcal/mol, ΔE = -50.8 ± 0.7 kcal/mol

O=C/[CH:2]=[CH:1]/CF.[O+](=[CH2:3])[O-:4]>>O=C[C@@H:2]1[C@@H:1](CF)[O:4]O[CH2:3]1
formed C1–O4, C2–C3
barrier -2.9 ± 0.6 kcal/mol, ΔE = -62.9 ± 0.6 kcal/mol

O=C/[CH:2]=[CH:1]/CF.[O+](=[CH2:3])[O-:4]>>O=C[C@H:2]1[C@H:1](CF)[CH2:3]O[O:4]1
formed C1–C3, C2–O4
barrier -1.4 ± 0.6 kcal/mol, ΔE = -63.3 ± 0.6 kcal/mol

FC/[CH:1]=C/C=[O:2].[O+](=[CH2:3])[O-:4]>>FC[CH:1]1C=C[O:2][CH2:3]O[O:4]1
formed C1–O4, O2–C3
barrier 4.0 ± 0.6 kcal/mol, ΔE = -52.0 ± 0.6 kcal/mol

O=[CH:1]/C=C/CF.[O+](=[CH2:2])[O-:3]>>O=[C:1](/C=C/CF)[CH2:2]O[OH:3]
broken C1–H4; formed C1–C2, H4–O3
barrier 14.8 ± 0.6 kcal/mol, ΔE = -54.0 ± 0.6 kcal/mol

CC([O:2][CH2:1]N)=[O:3].[FH:4]>>CC(=[O:2])[OH:3].N[CH2:1][F:4]
broken C1–O2, F4–H5; formed C1–F4, O3–H5
barrier 23.3 ± 0.5 kcal/mol, ΔE = 0.9 ± 0.5 kcal/mol

C[C:1](OCN)=[O:2].[FH:3]>>C[C:1](OCN)([OH:2])[F:3]
broken F3–H4; formed C1–F3, O2–H4
barrier 31.7 ± 0.5 kcal/mol, ΔE = 3.1 ± 0.5 kcal/mol